Lowest calculated barriers found (gas phase, no zero-point energy; reactants and products apart; closed-shell steps only; machine-learned potential)

reactant: C=C=C(F)CO.CC1(F)CP1O
product: CC1(F)C/C(=C(\F)CO)CP1O
barrier: 41.5 ± 2.2 kcal/mol
reaction energy: -64.9 ± 0.8 kcal/mol

reactant: C=C=C(F)CO.CC1(F)CP1O
product: C=C[C@](F)(CO)OP1C[C@@]1(C)F
barrier: 46.6 ± 0.8 kcal/mol
reaction energy: -35.4 ± 0.8 kcal/mol

reactant: C=C=C(F)CO.CC1(F)CP1O
product: C/C(OP1CC1(C)F)=C(\F)CO
barrier: 52.9 ± 0.8 kcal/mol
reaction energy: -31.9 ± 0.8 kcal/mol

reactant: C=C=C(F)CO.CC1(F)CP1O
product: C=C(OP1C[C@]1(C)F)[C@@H](F)CO
barrier: 57.8 ± 0.8 kcal/mol
reaction energy: -34.9 ± 0.8 kcal/mol

reactant: C[C@H](O)[C@@](C)(O)[C@@](C)(O)S
product: CC(=S)[C@](C)(O)[C@H](C)O.O
barrier: 38.8 ± 0.7 kcal/mol
reaction energy: 9.2 ± 0.7 kcal/mol

reactant: C[C@H](O)[C@@](C)(O)[C@@](C)(O)S
product: CC(=O)[C@](C)(O)[C@H](C)O.S
barrier: 48.3 ± 0.7 kcal/mol
reaction energy: 5.6 ± 0.7 kcal/mol

reactant: C[C@H](O)[C@@](C)(O)[C@@](C)(O)S
product: C=C(S)[C@](C)(O)[C@H](C)O.O
barrier: 68.4 ± 0.7 kcal/mol
reaction energy: 16.6 ± 0.7 kcal/mol

reactant: C[C@H](O)[C@@](C)(O)[C@@](C)(O)S
product: C=C([C@H](C)O)[C@@](C)(O)S.O
barrier: 77.0 ± 0.7 kcal/mol
reaction energy: 19.1 ± 0.7 kcal/mol

reactant: C[C@H](O)[C@@](C)(O)[C@@](C)(O)S
product: C/C(O)=C(/C)C(C)(O)S.O
barrier: 81.9 ± 0.7 kcal/mol
reaction energy: 16.9 ± 0.7 kcal/mol

reactant: C[C@H](O)[C@@](C)(O)[C@@](C)(O)S
product: C[C-]([SH+]O)C(C)(O)C(C)O
barrier: 82.0 ± 0.7 kcal/mol
reaction energy: 48.8 ± 0.7 kcal/mol

reactant: C[C@H](O)[C@@](C)(O)[C@@](C)(O)S
product: C.C[C@H](O)[C@@](C)(O)C(=O)S
barrier: 87.8 ± 0.7 kcal/mol
reaction energy: 2.4 ± 0.7 kcal/mol

reactant: C[C@H](O)[C@@](C)(O)[C@@](C)(O)S
product: CC(=O)S.C[C@@H](O)[C@H](C)O
barrier: 90.9 ± 0.7 kcal/mol
reaction energy: 8.1 ± 0.7 kcal/mol

reactant: OC1=NO[C@]2(F)O[C@H]1S2
product: O=C(F)O/N=C(/O)C=S
barrier: 21.7 ± 0.6 kcal/mol
reaction energy: -16.0 ± 0.7 kcal/mol

reactant: OC1=NO[C@]2(F)O[C@H]1S2
product: O=C/C(O)=N\OC(F)=S
barrier: 32.2 ± 0.6 kcal/mol
reaction energy: -2.4 ± 0.7 kcal/mol

reactant: OC1=NO[C@]2(F)O[C@H]1S2
product: O=C1NO[C@]2(F)O[C@H]1S2
barrier: 43.1 ± 0.6 kcal/mol
reaction energy: -4.7 ± 0.6 kcal/mol

reactant: C=C1CON(C)C1C
product: C=NOC/C(C)=C\C
barrier: 54.6 ± 0.6 kcal/mol
reaction energy: 3.3 ± 0.6 kcal/mol

reactant: C=C1CON(C)C1C
product: C=NOC/C(C)=C/C
barrier: 55.3 ± 0.6 kcal/mol
reaction energy: 2.8 ± 0.6 kcal/mol

reactant: C=C1CON(C)C1C
product: C=NC(C)C(=C)CO
barrier: 56.1 ± 0.6 kcal/mol
reaction energy: -24.1 ± 0.6 kcal/mol

reactant: C=C1CON(C)C1C
product: C=C(C=O)C(C)NC
barrier: 60.2 ± 2.1 kcal/mol
reaction energy: -32.1 ± 0.6 kcal/mol

reactant: C=C1CON(C)C1C
product: C[C@H]1N2C[C@]1(C)CO2
barrier: 100.7 ± 0.6 kcal/mol
reaction energy: 10.8 ± 0.6 kcal/mol

reactant: CC1=C(/N=C(/N)S)N1
product: CC(N)=C=NC(N)=S
barrier: 1.5 ± 0.6 kcal/mol
reaction energy: -38.6 ± 0.6 kcal/mol

reactant: CC1=C(/N=C(/N)S)N1
product: CC1=NC/1=N\C(N)S
barrier: 50.8 ± 0.6 kcal/mol
reaction energy: -9.5 ± 0.6 kcal/mol

reactant: C[C@H]1N[C@H]2S[C@H]2[SiH2]1
product: CC1NC=CS[SiH2]1
barrier: 23.1 ± 0.5 kcal/mol
reaction energy: -16.9 ± 0.5 kcal/mol

reactant: C[C@H]1N[C@H]2S[C@H]2[SiH2]1
product: CC1NC=C(S)[SiH2]1
barrier: 40.4 ± 0.5 kcal/mol
reaction energy: -1.5 ± 0.5 kcal/mol

reactant: C[C@H]1N[C@H]2S[C@H]2[SiH2]1
product: CC1NCC(=S)[SiH2]1
barrier: 42.6 ± 0.6 kcal/mol
reaction energy: 8.2 ± 0.5 kcal/mol

reactant: C[C@H]1N[C@H]2S[C@H]2[SiH2]1
product: C[C@H]1[NH+]=C[C@@H](S)[SiH-]1
barrier: 47.2 ± 0.5 kcal/mol
reaction energy: 35.3 ± 0.5 kcal/mol

reactant: C[C@H]1N[C@H]2S[C@H]2[SiH2]1
product: C[C@H]1N=C[C@@H](S)[SiH2]1
barrier: 56.4 ± 0.5 kcal/mol
reaction energy: 0.2 ± 0.5 kcal/mol

reactant: C[C@H]1N[C@H]2S[C@H]2[SiH2]1
product: CC1NC(S)=C[SiH2]1
barrier: 59.7 ± 2.1 kcal/mol
reaction energy: -3.8 ± 0.5 kcal/mol

reactant: C[C@H]1N[C@H]2S[C@H]2[SiH2]1
product: C=C[SiH2][C@@H]1S[C@@H]1N
barrier: 76.3 ± 0.5 kcal/mol
reaction energy: 10.2 ± 0.5 kcal/mol

reactant: C[C@H]1N[C@H]2S[C@H]2[SiH2]1
product: CC1N=CSC[SiH2]1
barrier: 94.7 ± 0.5 kcal/mol
reaction energy: -4.5 ± 0.5 kcal/mol

reactant: CCC(N)(O)PC
product: CCC(=O)PC.N
barrier: 39.7 ± 0.5 kcal/mol
reaction energy: 5.0 ± 0.5 kcal/mol

reactant: CCC(N)(O)PC
product: CC/C(N)=P/C.O
barrier: 50.1 ± 0.5 kcal/mol
reaction energy: 7.3 ± 0.5 kcal/mol

reactant: CCC(N)(O)PC
product: CCC(=N)PC.O
barrier: 51.1 ± 0.5 kcal/mol
reaction energy: 10.4 ± 0.5 kcal/mol

reactant: CCC(N)(O)PC
product: CC/C(N)=P\C.O
barrier: 55.1 ± 0.5 kcal/mol
reaction energy: 10.3 ± 0.5 kcal/mol

reactant: CCC(N)(O)PC
product: CCC(N)=O.CP
barrier: 55.8 ± 0.5 kcal/mol
reaction energy: -2.6 ± 0.5 kcal/mol

reactant: CCC(N)(O)PC
product: CC.CPC(N)=O
barrier: 76.6 ± 0.5 kcal/mol
reaction energy: -3.1 ± 0.5 kcal/mol

reactant: Cc1c[nH]c(=O)cc1C
product: Cc1cnc(O)cc1C
barrier: 37.4 ± 0.6 kcal/mol
reaction energy: -0.7 ± 0.6 kcal/mol

reactant: Cc1c[nH]c(=O)cc1C
product: CC1=CC(=O)N[C]C1C
barrier: 71.3 ± 0.6 kcal/mol
reaction energy: 53.1 ± 0.6 kcal/mol

reactant: Cc1c[nH]c(=O)cc1C
product: CC1=C(C)CC(=O)N=C1
barrier: 71.6 ± 0.6 kcal/mol
reaction energy: 23.0 ± 0.6 kcal/mol

reactant: Cc1c[nH]c(=O)cc1C
product: C=C1C=C([O-])[NH+]=CC1C
barrier: 96.5 ± 0.7 kcal/mol
reaction energy: 52.6 ± 0.6 kcal/mol